Lowest calculated barriers found (electronic energies, gas phase; reactants and products apart; machine-learned potential)

Reactions of C=NC/N=C1\CCOC1=C

| product | reaction energy (kcal/mol) | barrier (kcal/mol) | kind |
|---|---|---|---|
| C#N.C=NC1CCOC1=C | 7.2 ± 0.7 | 46.2 ± 0.7 | loss of hydrogen cyanide |
| C=N/C=N/C1=C(C)OCC1 | -8.3 ± 0.7 | 69.2 ± 0.7 | [1,5] hydrogen shift |
| C=C/C(=N\CN=C)C(=C)O | 5.6 ± 0.7 | 81.4 ± 0.7 |  |
| C=NC/N=C1\CC=[O+][C-]1C | 36.1 ± 2.1 | 85.2 ± 0.7 | [1,4] hydrogen shift |
| C#C/C(CCO)=N/CN=C | 29.9 ± 0.7 | 86.3 ± 0.7 |  |


Reactions of C=P.COCOC

| product | reaction energy (kcal/mol) | barrier (kcal/mol) | kind |
|---|---|---|---|
| COCOCPC | -26.6 ± 0.5 | 45.0 ± 0.5 | addition |
| COCCPOC | -36.2 ± 0.5 | 55.7 ± 0.5 |  |
| CCPOCOC | -43.8 ± 0.5 | 59.3 ± 0.5 |  |
| [CH2-][O+](COC)PC | 52.4 ± 0.5 | 63.7 ± 0.5 | addition |